Lowest calculated barriers found (gas phase, no zero-point energy; reactants and products apart; closed-shell steps only)

Reactant: C=CCOC=N.P[C@@H]1C[C@@H]1Cl
Product: C[C@@H](COC=N)P[C@@H]1C[C@@H]1Cl
Reaction energy: -121 ± 3 kJ/mol
Barrier: 276 ± 3 kJ/mol

---

Reactant: C#CCOC(=O)OC
Product: C=C=COC(=O)OC
Reaction energy: 0 ± 1 kJ/mol
Barrier: 183 ± 2 kJ/mol

Reactant: C#CCOC(=O)OC
Product: COC(=O)OC1=CC1
Reaction energy: +93 ± 1 kJ/mol
Barrier: 286 ± 1 kJ/mol

Reactant: C#CCOC(=O)OC
Product: COC(=O)/C=C1/CO1
Reaction energy: +19 ± 1 kJ/mol
Barrier: 352 ± 2 kJ/mol

Reactant: C#CCOC(=O)OC
Product: COC12OC=C1CO2
Reaction energy: +255 ± 1 kJ/mol
Barrier: 377 ± 1 kJ/mol

Reactant: C#CCOC(=O)OC
Product: COC1(O)C=C=CO1
Reaction energy: +233 ± 1 kJ/mol
Barrier: 408 ± 2 kJ/mol

Reactant: C#CCOC(=O)OC
Product: COC1OC=C=CO1
Reaction energy: +200 ± 1 kJ/mol
Barrier: 412 ± 1 kJ/mol

---

Reactant: C[C@@H](BO)[C@]1(F)CO1
Product: C/C=C(/F)COBO
Reaction energy: -143 ± 2 kJ/mol
Barrier: 99 ± 2 kJ/mol

Reactant: C[C@@H](BO)[C@]1(F)CO1
Product: C/C=C1/CO1.OBF
Reaction energy: -31 ± 2 kJ/mol
Barrier: 110 ± 2 kJ/mol

Reactant: C[C@@H](BO)[C@]1(F)CO1
Product: C/C(BO)=C(\F)CO
Reaction energy: -44 ± 2 kJ/mol
Barrier: 239 ± 2 kJ/mol

Reactant: C[C@@H](BO)[C@]1(F)CO1
Product: C[C@@H](BO)[C@@H](F)C=O
Reaction energy: -61 ± 2 kJ/mol
Barrier: 248 ± 2 kJ/mol

Reactant: C[C@@H](BO)[C@]1(F)CO1
Product: C/C(BO)=C1\CO1.F
Reaction energy: +85 ± 2 kJ/mol
Barrier: 253 ± 2 kJ/mol

Reactant: C[C@@H](BO)[C@]1(F)CO1
Product: CC(BO)C(=O)CF
Reaction energy: -79 ± 2 kJ/mol
Barrier: 262 ± 2 kJ/mol

---

Reactant: B/C(N)=C(/CC=O)OC(C)=S
Product: CC1=[S+][BH2-]C(N)=C(CC=O)O1
Reaction energy: -65 ± 3 kJ/mol
Barrier: 26 ± 3 kJ/mol

Reactant: B/C(N)=C(/CC=O)OC(C)=S
Product: BC1=C(OC(C)=S)CC(O)N1
Reaction energy: -18 ± 3 kJ/mol
Barrier: 146 ± 3 kJ/mol

Reactant: B/C(N)=C(/CC=O)OC(C)=S
Product: BC(=N)[C@@]1(OC(C)=S)C[C@H]1O
Reaction energy: +115 ± 3 kJ/mol
Barrier: 156 ± 3 kJ/mol

Reactant: B/C(N)=C(/CC=O)OC(C)=S
Product: C=C=S.NC1[BH2-][O+]=CCC1=O
Reaction energy: +60 ± 3 kJ/mol
Barrier: 235 ± 3 kJ/mol

Reactant: B/C(N)=C(/CC=O)OC(C)=S
Product: C=[O+][BH2-]C(=N)C(=C)OC(C)=S
Reaction energy: +84 ± 3 kJ/mol
Barrier: 273 ± 3 kJ/mol

---

Reactant: CSN(C)/C(C)=C\F
Product: C/N=C(/C)CF.C=S
Reaction energy: +58 ± 2 kJ/mol
Barrier: 187 ± 2 kJ/mol

---

Reactant: C#CC1=C(C)C(NP)P(S)O1
Product: C#CC(=O)[C@@H](C)[C@@H](NP)P=S
Reaction energy: +64 ± 3 kJ/mol
Barrier: 118 ± 3 kJ/mol

Reactant: C#CC1=C(C)C(NP)P(S)O1
Product: C=C=C1OP(S)C(NP)C1=C
Reaction energy: +15 ± 3 kJ/mol
Barrier: 211 ± 3 kJ/mol

Reactant: C#CC1=C(C)C(NP)P(S)O1
Product: C=C=C1OP2S[C@@]1(C)[C@@H]2NP
Reaction energy: -8 ± 3 kJ/mol
Barrier: 222 ± 3 kJ/mol